Easiest reactions found, calculated (gas phase, no zero-point energy; products apart, ions in contact; closed-shell steps only; machine-learned potential, ±0.7 kcal/mol)

**CCC1(C(C)=O)CNCO1**
→ CC/C(CNC=O)=C(\C)O: activation energy 63 kcal/mol; energy change -10 kcal/mol
→ CCC(=O)CNCC(C)=O: activation energy 74 kcal/mol; energy change 0 kcal/mol
→ CC[C@]12CN(CO1)[C@@]2(C)O: activation energy 78 kcal/mol; energy change 29 kcal/mol
→ C=NC.CCC(=O)C(C)=O: activation energy 96 kcal/mol; energy change 23 kcal/mol
→ C=NCOC(CC)C(C)=O: activation energy 107 kcal/mol; energy change 18 kcal/mol


**CCS/C=C(/C)C=O**
→ C=C.CC(C=O)C=S: activation energy 51 kcal/mol; energy change 32 kcal/mol
→ CCO/C=C(/C)C=S: activation energy 64 kcal/mol; energy change 12 kcal/mol
→ CC.CC(=C=O)C=S: activation energy 72 kcal/mol; energy change 16 kcal/mol


**CCC(C)(C)/C(CCl)=N\C**
→ CCC(C)(C)/C(=C/Cl)NC: activation energy 61 kcal/mol; energy change 0 kcal/mol


**C[C@@H](O)CN[C@H](C)O**
→ CC(O)CN.CC=O: activation energy 42 kcal/mol; energy change 13 kcal/mol
→ C.CC(O)CNC=O: activation energy 80 kcal/mol; energy change -4 kcal/mol


**C[C@](Br)(C#CO)[Si@@H](N)O**
→ CC(=C=C=O)[SiH]([NH3+])O.[Br-]: activation energy 16 kcal/mol; energy change -9 kcal/mol
→ Br.CC(=C=C=O)[SiH](N)O: activation energy 29 kcal/mol; energy change 3 kcal/mol
→ C[C@@H](C#CO)[Si@](N)(O)Br: activation energy 32 kcal/mol; energy change -37 kcal/mol
→ Br.C=C(C#CO)[SiH](N)O: activation energy 35 kcal/mol; energy change 19 kcal/mol
→ C[C@]1(Br)/C(=C/O)[Si@]1(N)O: activation energy 41 kcal/mol; energy change -8 kcal/mol
→ C[C@](Br)(C=C=O)[Si@@H](N)O: activation energy 60 kcal/mol; energy change -32 kcal/mol


**CC(O)(S)/C(N)=N/P**
→ CC([OH2+])([S-])/C(N)=N/P: activation energy 34 kcal/mol; energy change 27 kcal/mol
→ CC(O)([S-])/C(N)=[NH+]/P: activation energy 34 kcal/mol; energy change 9 kcal/mol
→ CC(=O)/C(N)=N/P.S: activation energy 47 kcal/mol; energy change 8 kcal/mol


**CCC(C)/C=N\C=N**
→ CC/C(C)=C/N=C\N: activation energy 31 kcal/mol; energy change -6 kcal/mol


**C=C(Cl)C(N)(CF)CCC**
→ C/C(Cl)=C(\N)CF.C=CC: activation energy 61 kcal/mol; energy change 19 kcal/mol
→ C#CC(N)(CF)CCC.Cl: activation energy 72 kcal/mol; energy change 32 kcal/mol
→ CCC[C@]1(CF)N[C@]1(C)Cl: activation energy 78 kcal/mol; energy change 7 kcal/mol
→ C=CCl.CCCC(=N)CF: activation energy 81 kcal/mol; energy change 19 kcal/mol